Calculated reaction energies (gas phase, no zero-point energy; products apart; machine-learned potential, ±0.5 kcal/mol)

C[C@@:1]1(F)C=N[C@H:2]1O>>C/[C:1](F)=C\N=[CH:2]\O
broken C1-C2
ΔE -17.0 kcal/mol

C[C@@]1(F)C=[N:1][C@H:2]1[OH:3]>>CC(F)(C=[NH:1])[CH:2]=[O:3]
broken N1-C2, O3-H4; formed N1-H4
ΔE -13.7 kcal/mol

O[C@@H]1N=C[C@@:2]1([CH3:1])[F:3]>>OC1N=C[C:2]1=[CH2:1].[FH:3]
broken C1-H4, C2-F3; formed F3-H4
ΔE 16.5 kcal/mol

C[C@@:1]1(F)C=N[C@H:2]1[OH:3]>>C[CH:1](F)/C=N\[CH:2]=[O:3]
broken C1-C2, O3-H4; formed C1-H4
ΔE -15.7 kcal/mol